Calculated reaction energies (gas phase, electronic energies; products apart; ±0.6 kcal/mol)

Reactions of CSC(C)(C)C#CF
1. C=S.CC(C)=C=CF; reaction energy +10.6 kcal/mol
2. CSC(F)=C=C(C)C; reaction energy -17.6 kcal/mol
3. CSC1(C)C/C1=C/F; reaction energy -12.7 kcal/mol